Lowest calculated barriers found (gas phase, electronic energies; relative to the pair in contact; products in contact; closed-shell steps only; machine-learned potential)

[Br-].c1csc(C2CN2)c1
1. BrC1CN1.[c-]1cccs1; Ea = 91.3 ± 0.7 kcal/mol; ΔE 78.1 ± 0.7 kcal/mol

---

ClC1CN1.O=N[O-]
1. C1=NC1.O=NO.[Cl-]; Ea = 18.4 ± 0.5 kcal/mol; ΔE 10.1 ± 0.5 kcal/mol
2. N=CCON=O.[Cl-]; Ea = 32.5 ± 0.5 kcal/mol; ΔE -19.0 ± 0.5 kcal/mol
3. O=NOC1CN1.[Cl-]; Ea = 33.2 ± 0.5 kcal/mol; ΔE -8.5 ± 0.5 kcal/mol
4. [CH]NCON=O.[Cl-]; Ea = 53.6 ± 0.5 kcal/mol; ΔE 13.7 ± 0.5 kcal/mol

---

CSC1CN1.[Cl-]
1. C[S-].N=CCCl; Ea = 36.9 ± 0.5 kcal/mol; ΔE 21.6 ± 0.4 kcal/mol
2. CCl.[S-]C1CN1; Ea = 38.2 ± 0.4 kcal/mol; ΔE 28.9 ± 0.4 kcal/mol

---

O=[N+]([O-])c1ccc(C2CN2)cc1.[Cl-]
1. [O-][N+]([O-])=C1C=CC(=CNCCl)C=C1; Ea = 33.7 ± 0.9 kcal/mol; ΔE 14.7 ± 0.9 kcal/mol

---

CC(=O)CC1CN1.[N-]=[N+]=[N-]
1. C[C@@]1(C[C@H]2CN2)N=N[N-]O1; Ea = 29.9 ± 0.7 kcal/mol; ΔE 26.6 ± 0.7 kcal/mol
2. CC(=O)CC([NH-])CN=[N+]=[N-]; Ea = 31.3 ± 0.8 kcal/mol; ΔE 21.5 ± 0.7 kcal/mol
3. C[C@@]1([O-])C[C@@H](N=[N+]=[N-])CN1; Ea = 57.8 ± 2.2 kcal/mol; ΔE 4.6 ± 0.7 kcal/mol

---

CP(C)C1CN1.[OH-]
1. CP(C)[C-]1CN1.O; Ea = 9.7 ± 0.5 kcal/mol; ΔE 8.3 ± 0.5 kcal/mol
2. O.[CH2-]P(C)C1CN1; Ea = 9.9 ± 0.5 kcal/mol; ΔE 2.5 ± 0.5 kcal/mol
3. CP(C)C([O-])CN; Ea = 47.0 ± 0.5 kcal/mol; ΔE -27.2 ± 0.5 kcal/mol
4. CP(C)O.[CH-]1CN1; Ea = 50.2 ± 0.6 kcal/mol; ΔE 30.3 ± 0.5 kcal/mol